Computed reactions and their energies (electronic energies, gas phase; reactants and products apart; closed-shell steps only; machine-learned potential)

CC#CC[C:1]#[N:2].[SH2:3] → CC#CC[C:1](=[NH:2])[SH:3] (addition): broken S3–H4; formed C1–S3, N2–H4; energy change -9.1 ± 0.5 kcal/mol

C[C:2]#[C:1]CC#N.[SH2:3] → C/[C:2](=[CH:1]\CC#N)[SH:3] (addition): broken S3–H4; formed C1–H4, C2–S3; energy change -32.8 ± 0.5 kcal/mol

C[CH2:1]NC1(CO)CC1=[C:2]=N → C/[CH:1]=[NH+]/C1(CO)C/C1=[CH:2]\[NH-] ([1,5] hydrogen shift): broken C1–H3; formed C2–H3; energy change 32.8 ± 0.7 kcal/mol

CCNC1(CO)C[C:1]1=C=[NH:2] → CCN[C@]1(CO)C[C@@H:1]1C#[N:2] (rearrangement): broken N2–H3; formed C1–H3; energy change -35.5 ± 0.7 kcal/mol

CCNC1(C[OH:1])C[C:2]1=[C:3]=N → CCN[C@@]12C[O:1][C@:2]1([CH:3]=N)C2 (rearrangement): broken O1–H4; formed O1–C2, C3–H4; energy change -1.8 ± 0.7 kcal/mol

C[BH:3]C.ClCC[C:1]#[N:2] → C[B:3](C)/[N:2]=[CH:1]/CCCl (addition): broken B3–H4; formed C1–H4, N2–B3; energy change -36.3 ± 0.6 kcal/mol

C[BH:3]C.ClCC[C:1]#[N:2] → C[B:3](C)[N:2]=[CH:1]CCCl (addition): broken B3–H4; formed C1–H4, N2–B3; energy change -36.6 ± 0.6 kcal/mol

C[BH:3][CH3:4].ClCC[C:1]#[N:2] → C[BH:3][N:2]=[C:1](CCCl)[CH3:4] (two become one): broken B3–C4; formed C1–C4, N2–B3; energy change -32.4 ± 0.6 kcal/mol

C[BH:2]C.N#C[CH2:1]CCl → C[B:2](C)[CH:1](C#N)CCl.[H:3][H:4] (exchange): broken C1–H3, B2–H4; formed C1–B2, H3–H4; energy change 0.9 ± 0.6 kcal/mol

C[BH:2]C.N#CC[CH2:1]Cl → C[B:2](C)[CH:1](Cl)CC#N.[H:3][H:4] (exchange): broken C1–H3, B2–H4; formed C1–B2, H3–H4; energy change 0.7 ± 0.6 kcal/mol

C[BH:3][CH3:2].N#C[CH2:1]CCl → C[BH:3][CH:1](C#N)CCl.[CH4:2] (exchange): broken C1–H4, C2–B3; formed C1–B3, H4–C2; energy change -2.7 ± 0.6 kcal/mol

CC(=O)CC[C:1]#[N:2].c1c[nH:3]cn1 → CC(=O)CC[C:1](=[NH:2])[n:3]1ccnc1 (addition): broken N3–H4; formed C1–N3, N2–H4; energy change -6.7 ± 0.8 kcal/mol

C1CC(C[C:1]#[N:2])C1.C[OH:3] → C[O:3][C:1](CC1CCC1)=[NH:2] (addition): broken O3–H4; formed C1–O3, N2–H4; energy change -11.6 ± 0.6 kcal/mol

C1CC(C[C:1]#[N:2])C1.[CH3:3][OH:4] → C1CC(C/[C:1](=[N:2]/[CH3:3])[OH:4])C1 (two become one): broken C3–O4; formed C1–O4, N2–C3; energy change -12.7 ± 0.6 kcal/mol

C=C([C@@H]1CO1)[C@@H:1]1[CH2:2][O:3]1 → C=C(C1CO1)[C:1]([CH3:2])=[O:3] (rearrangement): broken C1–H4, C2–O3; formed C2–H4; energy change -30.8 ± 0.3 kcal/mol

C1O[C@@H]1C(=[CH2:1])[C@@H:2]1[CH2:3][O:4]1 → C1OC1/C([CH3:1])=[CH:2]/[CH:3]=[O:4] (rearrangement): broken C2–O4, C3–H5; formed C1–H5; energy change -26.1 ± 0.3 kcal/mol

CS[CH2:1]C#[N:2].[CH:3]#[N:4] → CS[CH:1]=C=[N:2][CH:3]=[NH:4] (addition): broken C1–H5; formed N2–C3, H5–N4; energy change 17.9 ± 0.5 kcal/mol

C(S[CH3:3])[C:1]#[N:2].[CH:4]#[N:5] → C1S[CH2:3][C:1]1=[N:2][CH:4]=[NH:5] (two become one): broken C3–H6; formed C1–C3, N2–C4, H6–N5; energy change 4.0 ± 0.5 kcal/mol

C[S:1][CH:2](N)[O:3][CH2:4][OH:5] → C[SH:1].N[CH:2]=[O:3].[CH2:4]=[O:5] (fragmentation): broken S1–C2, O3–C4, O5–H6; formed S1–H6; energy change 14.3 ± 0.5 kcal/mol

C[S:1][CH:2](OCO)[NH2:3] → C[SH:1].OCO[CH:2]=[NH:3] (loss of methanethiol): broken S1–C2, N3–H4; formed S1–H4; energy change 7.7 ± 0.5 kcal/mol

CSC(N)[O:1][CH2:2][OH:3] → CSC(N)[OH:1].[CH2:2]=[O:3] (loss of formaldehyde): broken O1–C2, O3–H4; formed O1–H4; energy change 15.2 ± 0.5 kcal/mol

N[CH:3]([S:2][CH3:1])[O:4]CO → N[CH:3]=[S:2].OC[O:4][CH3:1] (fragmentation): broken C1–S2, C3–O4; formed C1–O4; energy change 10.5 ± 0.5 kcal/mol

NC(OC[OH:3])[S:2][CH3:1] → NC(OC[O:3][CH3:1])[SH:2] (rearrangement): broken C1–S2, O3–H4; formed C1–O3, S2–H4; energy change 9.8 ± 0.5 kcal/mol

C[BH:3]C.O=C(O)C[C:1]#[N:2] → C[B:3](C)/[N:2]=[CH:1]\CC(=O)O (addition): broken B3–H4; formed C1–H4, N2–B3; energy change -38.4 ± 0.6 kcal/mol

C[BH:3][CH3:4].O=C(O)C[C:1]#[N:2] → C[BH:3]/[N:2]=[C:1](/CC(=O)O)[CH3:4] (two become one): broken B3–C4; formed C1–C4, N2–B3; energy change -34.1 ± 0.6 kcal/mol

CO[CH:4]=[CH2:3].N#CCOC([CH3:1])=[O:2] → CO[CH:4]([O:2]C(OCC#N)=[CH2:1])[CH3:3] (addition): broken C1–H5; formed O2–C4, H5–C3; energy change 8.8 ± 0.8 kcal/mol

CC(=O)O[CH2:1]C#[N:2].CO[CH:4]=[CH2:3] → CO[CH:4]([N:2]=C=[CH:1]OC(C)=O)[CH3:3] (addition): broken C1–H5; formed N2–C4, H5–C3; energy change 6.3 ± 0.8 kcal/mol

CO[CH:4]=[CH2:3].N#CCOC([CH3:1])=[O:2] → CO[CH2:4][CH2:3][O:2]C(OCC#N)=[CH2:1] (addition): broken C1–H5; formed O2–C3, H5–C4; energy change 17.3 ± 0.8 kcal/mol

COC(=N)N=[CH2:1].NC(N)C[CH:3]=[CH2:2] → COC(=N)/N=[CH:1]\[CH2:2][CH2:3]CC(N)N (addition): broken C1–H4; formed C1–C2, H4–C3; energy change -28.4 ± 0.8 kcal/mol

C=NC(=N)O[CH3:1].NC(N)C[CH:3]=[CH2:2] → C=NC(=N)O[CH2:1][CH2:2][CH2:3]CC(N)N (addition): broken C1–H4; formed C1–C2, H4–C3; energy change -25.0 ± 0.8 kcal/mol

C=NO[CH:1]([Br:2])[S:3][NH2:4] → C=NO[CH:1]([S:3][Br:2])[NH2:4] (rearrangement): broken C1–Br2, S3–N4; formed C1–N4, Br2–S3; energy change -9.6 ± 0.5 kcal/mol

BrC(O[N:2]=[CH2:1])S[NH2:3] → BrC1O[NH:2][CH2:1][NH:3]S1 (rearrangement): broken N3–H4; formed C1–N3, N2–H4; energy change -0.2 ± 0.5 kcal/mol